Computed reactions, easiest found (gas phase, no zero-point energy; reactants and products apart; closed-shell steps only; from a machine-learned potential)

C/N=N\[C@]1(C)[C@@H](C)[C@@H]1ON

| product | barrier (kJ/mol) | reaction energy (kJ/mol) | kind |
|---|---|---|---|
| C=N/N=C(\C)C(CC)ON | 238 ± 3 | -105 ± 3 |  |
| C=N/N=C(\C)C(C)CON | 240 ± 3 | -108 ± 3 |  |


C=C1CCSC(=O)N1O

| product | barrier (kJ/mol) | reaction energy (kJ/mol) | kind |
|---|---|---|---|
| C=CC(=C)N(O)C(=O)S | 333 ± 3 | 93 ± 3 |  |
| C#CCCS/C(O)=N/O | 348 ± 3 | 168 ± 3 |  |
| C[C@]12C[C@H]1SC(=O)N2O | 357 ± 9 | 39 ± 3 |  |
| C=CC(=C)N(O)C(O)=S | 389 ± 3 | 105 ± 3 |  |


CCC(O)=C=S.[C-]#[N+]C(=N)C(F)=C=O

| product | barrier (kJ/mol) | reaction energy (kJ/mol) | kind |
|---|---|---|---|
| [C-]#[N+]C(=N)C1(F)C(=O)[OH+]C(CC)=C1[S-] | 39 ± 4 | -28 ± 4 | [3+2] cycloaddition |
| CC/C(O)=C1\S\C1=N\C(=N)C(F)=C=O | 45 ± 4 | -187 ± 4 | [2+1] cycloaddition |


N#CC1(N)C=N1.N#COC(S)S

| product | barrier (kJ/mol) | reaction energy (kJ/mol) | kind |
|---|---|---|---|
| N#CC1=C[N-]C(OC(S)S)=N[NH2+]1 | 96 ± 4 | -107 ± 4 |  |
| N#CC1(NC(=N)OC(S)S)C=N1 | 187 ± 4 | -130 ± 4 | addition |


CCC[C@](O)(CS)[C@@H](N)F

| product | barrier (kJ/mol) | reaction energy (kJ/mol) | kind |
|---|---|---|---|
| CCCC(O)(C=N)CS.F | 183 ± 3 | 62 ± 3 | loss of hydrogen fluoride |
| C=S.CCC[C@@H](O)[C@@H](N)F | 361 ± 3 | 122 ± 3 |  |
| CCCC(=O)C(N)F.CS | 386 ± 3 | 65 ± 3 | loss of methanethiol |


C=C=C=C(OC)/C(C)=N/O

| product | barrier (kJ/mol) | reaction energy (kJ/mol) | kind |
|---|---|---|---|
| C=CC#C/C(C)=N/O.C=O | 220 ± 3 | 27 ± 3 | loss of formaldehyde |
| C=C=C=C(OC)C(C)N=O | 342 ± 3 | 78 ± 3 | [1,3] hydrogen shift |


C=CC1=CO1.SC1=CCSC1

| product | barrier (kJ/mol) | reaction energy (kJ/mol) | kind |
|---|---|---|---|
| C/C=C1/CO1.S=C1C=CSC1 | 60 ± 4 | -204 ± 3 |  |
| C/C=C1\OC1SC1=CCSC1 | 80 ± 3 | -257 ± 3 | addition |


CCN(C)C(=C=S)C(C)SN

| product | barrier (kJ/mol) | reaction energy (kJ/mol) | kind |
|---|---|---|---|
| C/C=[N+](C)\C(=C\[S-])C(C)SN | 129 ± 3 | 18 ± 3 | [1,4] hydrogen shift |
| CCN(C)/C(=C\[S-])C(C)[S+]=N | 137 ± 3 | 74 ± 9 | [1,5] hydrogen shift |
| C[C@H](SN)[C@]12S[C@H]1CCN2C | 218 ± 3 | -120 ± 3 |  |


C/C(=N\CCCl)NC(C)(N)S

| product | barrier (kJ/mol) | reaction energy (kJ/mol) | kind |
|---|---|---|---|
| CC(=N)N/C(C)=N/CCCl.S | 115 ± 3 | 39 ± 3 | loss of hydrogen sulfide |
| C/C(=N\CCCl)NC(C)([NH3+])[S-] | 123 ± 3 | 43 ± 3 | [1,3] hydrogen shift |
| C/C(=N/C(C)(N)S)NCCCl | 226 ± 3 | 9 ± 3 |  |
| C.C/C(=N\CCCl)NC(N)=S | 307 ± 3 | -28 ± 3 | loss of methane |
| C.CC(N)(S)N=C=NCCCl | 412 ± 3 | 95 ± 3 | loss of methane |


CN(N)C(=O)CC=N

| product | barrier (kJ/mol) | reaction energy (kJ/mol) | kind |
|---|---|---|---|
| CN(N)/C(O)=C\C=N | 221 ± 2 | 71 ± 2 | [1,3] hydrogen shift |
| CN1NC(N)CC1=O | 231 ± 9 | -50 ± 2 |  |
| CNN.O=C1CC=N1 | 271 ± 2 | 180 ± 2 |  |
| C[NH+](N)/C([O-])=C/C=N | 277 ± 2 | 119 ± 2 | [1,3] hydrogen shift |
| CN(N)C(=N)CC=O | 383 ± 2 | 35 ± 2 |  |


C=CC1(Br)NC1=S

| product | barrier (kJ/mol) | reaction energy (kJ/mol) | kind |
|---|---|---|---|
| C=CC1(Br)SC1=N | 88 ± 2 | -47 ± 2 | [1,3] shift of a group |
| C=CC(=N)C(=S)Br | 152 ± 2 | -80 ± 2 |  |
| Br.C=CC1=NC1=S | 159 ± 2 | 64 ± 2 | loss of hydrogen bromide |
| C=CC(Br)N=C=S | 203 ± 2 | -134 ± 2 |  |


C/C=C(\NOC)C(C)C

| product | barrier (kJ/mol) | reaction energy (kJ/mol) | kind |
|---|---|---|---|
| C=O.CCC(=N)C(C)C | 122 ± 3 | -115 ± 3 | loss of formaldehyde |